Computed reactions and their energies (gas phase, electronic energies; reactants and products apart; closed-shell steps only; machine-learned potential)

Start: C1=CPCCC1.CC1(O)C=C1Cl
  C[C@@]1(O)[C@@H]([C@@H]2C=PCCC2)[C@@H]1Cl   ΔE = -1.99 ± 0.04 eV


Start: SCC1BO1
  OC1BSC1   ΔE = -0.15 ± 0.02 eV
  C=COBS   ΔE = -1.54 ± 0.02 eV
  B1OCCS1   ΔE = -2.27 ± 0.02 eV
  OBCC=S   ΔE = -1.31 ± 0.02 eV
  O/[BH-]=C\C=[SH+]   ΔE = -1.35 ± 0.02 eV
  O=C1[BH2-][SH+]C1   ΔE = +0.59 ± 0.02 eV


Start: SC1NCSCO1
  [S-]C1[NH2+]CSCO1   ΔE = +0.79 ± 0.02 eV
  C1=NCSCO1.S   ΔE = +0.41 ± 0.02 eV
  OCSCNC=S   ΔE = -0.29 ± 0.02 eV
  C=NC(S)OCS   ΔE = +0.76 ± 0.02 eV


Start: CC/C(OC)=C(\O)F
  CCC(=C=O)OC.F   ΔE = +0.60 ± 0.02 eV
  CCC(OC)C(=O)F   ΔE = -1.14 ± 0.02 eV
  C.C=C(OC)C(=O)F   ΔE = -0.37 ± 0.02 eV


Start: C#CN1C=NC=C(N)C1
  C#C/N=C/N=C\C(=C)N   ΔE = +0.57 ± 0.03 eV
  C#CC1(N)C=NC=NC1   ΔE = +0.05 ± 0.03 eV
  C#C/N=C\N=C/C(=C)N   ΔE = +0.55 ± 0.03 eV
  C#CN1CN=CC(=N)C1   ΔE = +0.35 ± 0.03 eV


Start: COC(C)(C)C(C)CO
  CC(C)=C(C)CO.CO   ΔE = +0.71 ± 0.02 eV
  C=O.CC(C)C(C)CO   ΔE = +0.51 ± 0.02 eV
  C=O.CCC(C)(C)OC   ΔE = +0.77 ± 0.02 eV
  C.CC(=O)C(C)(C)CO   ΔE = -0.40 ± 0.02 eV
  C.C=C(OC)C(C)CO   ΔE = +0.60 ± 0.02 eV


Start: CCN(C#CCl)C(F)OC
  C=C.COC(F)N=C=CCl   ΔE = +0.42 ± 0.03 eV
  CCN1[C][C@@H](Cl)CO[C@H]1F   ΔE = -0.58 ± 0.03 eV
  C=C.COC(F)NC#CCl   ΔE = +1.00 ± 0.03 eV


Start: O=C[C@@H]1C[C@@H](F)[C@@H]1F
  C=CC=O.F/C=C\F   ΔE = +1.23 ± 0.02 eV
  F.O=C[C@@H]1C=C[C@@H]1F   ΔE = +0.86 ± 0.02 eV
  F.O=CC1CC=C1F   ΔE = +0.77 ± 0.02 eV
  O/C=C1/C[C@@H](F)[C@@H]1F   ΔE = +0.36 ± 0.02 eV